Computed reactions, easiest found (electronic energies, gas phase; products apart; closed-shell steps only; from a machine-learned potential, ±4 kJ/mol)

reaction, reaction energy, barrier (kJ/mol)
C#CCCNC(=O)CCc1ccccc1 >> C=C=C.C=NC(=O)CCc1ccccc1  +140  246
C=CCC(=O)NCCc1ccccc1 >> C=CCC(=O)N1CCC12C=CC=CC2  +183  371